C=CCC1=CC1 with 5 partners: lowest calculated barriers found (electronic energies, gas phase; relative to the pair in contact; products in contact; ±3 kJ/mol)

| partner | products | barrier (kJ/mol) | reaction energy (kJ/mol) |
|---|---|---|---|
| acetaldehyde enolate | C=CO.C=C[CH-]C1=CC1 | 28 | 3 |
| cyanomethanide | C=CCC1=[C-]C1.CC#N | 47 | 16 |
| cyanide | C#N.C=C[CH-]C1=CC1 | 51 | 16 |
| methanethiolate | C=CCC1(SC)[CH-]C1 | 62 | 18 |
| nitrite | C=CCC1(ON=O)[CH-]C1 | 98 | 83 |